Isomers, calculated energies in kJ/mol (electronic energies, gas phase; best shapes found; ±3 kJ/mol)

isomer,energy
CN1BNC(C)(C)C1CS,0
CN(BN)C1CSC1(C)C,23
CC(C)C1(N(C)BN)CS1,28
CC(C)=C(CS)N(C)BN,34